Lowest calculated barriers found (gas phase, electronic energies; reactants and products apart; from a machine-learned potential, ±3 kJ/mol)

# CS[C@@]1(CC=S)N[C@@H]1C
* C=CS.CSC1=NC1C, activation energy 202 kJ/mol, ΔE 114 kJ/mol
* C[CH-]/[NH+]=C(\CC=S)SC, activation energy 205 kJ/mol, ΔE 67 kJ/mol
* CS[C@@]1(/C=C/S)N[C@@H]1C, activation energy 255 kJ/mol, ΔE 5 kJ/mol

# COCOC1=CCN1S
* C=C/C(=N/S)OCOC, activation energy 109 kJ/mol, ΔE -94 kJ/mol

# CO[C@@H](C)[C@H]1OCS1
* C=S.COC(C)C=O, activation energy 153 kJ/mol, ΔE 44 kJ/mol
* C=O.COC(C)C=S, activation energy 180 kJ/mol, ΔE 49 kJ/mol

# C=C/C=C\N=N.F/C=C1\NCS1
* C=C/C=C\N(N)C(F)C1=NCS1, activation energy 66 kJ/mol, ΔE -111 kJ/mol
* C/C=C/C(N=N)N1CS/C1=C/F, activation energy 283 kJ/mol, ΔE -63 kJ/mol